Computed reactant, transition state and product (gas phase, electronic energies; ±2 kJ/mol)

C=S(=O)([O-])Cl.CO → CS(=O)(=O)CO.[Cl-]

Start (Å)
C -0.671 0.488 1.162
S 0.809 -0.045 1.600
O 1.840 0.292 0.659
O 0.801 -1.342 2.208
Cl 1.516 1.183 3.357
H -1.430 0.255 1.895
H -1.125 -0.512 -0.577
H -0.648 1.501 0.779
C -0.162 -0.313 -2.231
O -1.251 -0.827 -1.493
H -0.354 0.708 -2.579
H -0.016 -0.947 -3.106
H 0.756 -0.305 -1.643

Saddle point (Å), 268 kJ/mol above the start
C -0.579 1.202 0.719
S 0.795 0.152 1.059
O 1.988 0.538 0.395
O 0.421 -1.202 1.281
Cl 1.145 0.849 3.068
H -1.321 1.012 1.491
H -0.243 -2.145 -0.545
H -0.207 2.224 0.744
C -0.337 -0.624 -1.758
O -0.464 -2.073 -1.473
H -0.821 0.801 -0.297
H -1.227 -0.377 -2.367
H 0.517 -0.516 -2.451

Product (Å), -127 kJ/mol from the start
C 0.893 -0.017 1.201
S 0.747 -0.379 -0.510
O 1.660 0.447 -1.251
O 0.808 -1.817 -0.701
Cl -1.038 2.778 1.249
H 0.269 -0.718 1.748
H -1.373 -1.758 -0.783
H 1.943 -0.147 1.450
C -0.927 0.093 -0.929
O -1.816 -0.930 -0.566
H 0.543 1.011 1.356
H -1.163 1.018 -0.389
H -0.883 0.262 -2.010

Changing bonds at start, saddle and product (Å; atoms numbered as listed): S2–Cl5 2.26, 2.15, 4.03; C9–H11 1.10, 2.10, 2.87; C1–H11 3.76, 1.12, 1.10; S2–C9 3.96, 3.13, 1.79


C[C@H]1O[C@@H]2O[C@H]1OC2=C=O → C[C@@H]1[C]O[C@H](C(O)=C=O)O1

Start (Å)
C -1.557 1.206 0.039
C -0.348 0.860 -0.791
O 0.881 1.143 -0.074
C 1.530 -0.105 -0.027
O 1.245 -0.692 -1.292
C -0.151 -0.630 -1.105
O -0.384 -1.399 0.078
C 0.734 -1.041 0.846
C 0.970 -1.460 2.064
O 1.222 -1.805 3.153
H -2.470 0.978 -0.511
H -1.551 2.269 0.271
H -1.556 0.642 0.968
H -0.328 1.429 -1.722
H 2.590 0.002 0.159
H -0.700 -1.059 -1.933

Saddle point (Å), 269 kJ/mol above the start
C -1.662 1.323 -0.369
C -0.314 0.949 -0.930
O 0.768 1.197 0.013
C 1.396 -0.007 0.216
O 1.170 -0.750 -1.097
C -0.094 -0.495 -1.339
O -0.626 -1.216 0.706
C 0.648 -0.974 1.065
C 1.328 -1.824 1.850
O 1.873 -2.445 2.661
H -2.429 1.114 -1.115
H -1.684 2.387 -0.143
H -1.875 0.757 0.531
H -0.097 1.552 -1.818
H 2.455 0.105 0.417
H -0.731 -1.336 -0.524

Product (Å), +166 kJ/mol from the start
C -1.674 1.310 -0.775
C -0.218 1.085 -1.133
O 0.607 1.041 0.049
C 1.210 -0.195 0.143
O 0.827 -0.892 -1.137
C -0.001 -0.213 -1.855
O -0.643 -1.327 1.326
C 0.708 -1.039 1.250
C 1.525 -1.462 2.203
O 2.252 -1.806 3.040
H -2.274 1.359 -1.682
H -1.775 2.245 -0.230
H -2.034 0.499 -0.147
H 0.151 1.888 -1.777
H 2.297 -0.124 0.144
H -0.830 -2.034 0.702

Changing bonds at start, saddle and product (Å; atoms numbered as listed): C6–O7 1.43, 2.23, 3.43; C6–H16 1.08, 1.33, 3.25; O7–H16 2.06, 1.24, 0.96


OC1=N[C@H]2NC=C[C@@H]1O2 → N=C/C=C\C(O)=N/C=O

Start (Å)
O 1.124 -1.995 1.181
C 0.849 -1.074 0.259
N 0.370 -1.290 -0.899
C 0.146 0.054 -1.431
N -1.200 0.457 -1.088
C -1.362 0.896 0.223
C -0.354 0.846 1.110
C 0.979 0.404 0.562
O 1.093 0.895 -0.774
H 0.848 -2.847 0.821
H 0.302 0.111 -2.501
H -1.686 0.992 -1.788
H -2.351 1.242 0.483
H -0.493 1.100 2.148
H 1.843 0.701 1.145

Saddle point (Å), 147 kJ/mol above the start
O 0.637 -2.483 0.581
C 0.564 -1.270 0.003
N 0.307 -1.105 -1.227
C 0.408 0.339 -1.455
N -1.079 0.818 -0.844
C -1.207 1.090 0.425
C -0.218 0.693 1.348
C 0.791 -0.160 0.968
O 1.377 0.908 -0.839
H 0.490 -3.125 -0.123
H 0.261 0.603 -2.504
H -1.787 1.166 -1.474
H -2.050 1.689 0.750
H -0.163 1.210 2.293
H 1.639 -0.295 1.627

Product (Å), +38 kJ/mol from the start
O 0.518 -2.489 0.462
C 0.635 -1.233 -0.007
N 0.803 -1.042 -1.248
C 1.027 0.249 -1.742
N -1.566 0.775 -0.695
C -1.408 1.132 0.521
C -0.246 0.741 1.326
C 0.618 -0.256 1.105
O 1.889 0.994 -1.347
H 0.603 -3.073 -0.302
H 0.382 0.488 -2.593
H -2.440 1.148 -1.059
H -2.130 1.765 1.040
H -0.105 1.315 2.233
H 1.392 -0.438 1.840

Bond lengths, start to saddle to product (Å; atoms in order): C4–N5 1.45, 1.68, 2.85; C8–O9 1.43, 2.18, 3.03